Calculated barriers (gas phase, electronic energies; relative to the pair in contact; from a machine-learned potential)

[CH3:1][OH:2].[O-][N+]([O-])=[CH2:3]>>O=[N+]([O-])[CH2:3][CH3:1].[OH-:2]
broken C1–O2; formed C1–C3
barrier 48 ± 1 kcal/mol

C[OH:1].[O-][N+:3](=[CH2:2])[O-:4]>>C[O:1][CH2-:2].O=[N:3][OH:4]
broken O1–H5, C2–N3; formed O1–C2, H5–O4
barrier 82 ± 2 kcal/mol

C[Si](C)(C)C=[C:1]=[CH-:2].O[CH3:3]>>C[Si](C)(C)/C=[C:1](\[CH2-:2])[CH2:3]O
broken C3–H4; formed C1–C3, C2–H4
barrier 54 ± 2 kcal/mol

C[Si](C)(C)C=C=[CH-:1].[CH3:2][OH:3]>>C[Si](C)(C)C=C=[CH:1][O-:3].[CH4:2]
broken H4–O3, C2–O3; formed C1–O3, H4–C2
barrier 71 ± 1 kcal/mol

C[Si](C)(C)C=C=[CH-:1].[CH3:2][OH:3]>>C[Si](C)(C)C=C=[C-:1][CH3:2].[OH2:3]
broken C1–H4, C2–O3; formed C1–C2, H4–O3
barrier 74 ± 1 kcal/mol

O[CH3:3].[CH-]=C=C[Si:1](C)(C)[CH3:2]>>[CH-]=C=C[Si:1](C)(C)[CH2:3]O.[CH4:2]
broken Si1–C2, C3–H4; formed Si1–C3, C2–H4
barrier 89 ± 1 kcal/mol